Calculated reactions and barriers (gas phase, no zero-point energy; products apart; closed-shell steps only; machine-learned potential, ±0.6 kcal/mol)

NOC(=[CH2:1])[O:2][CH2:3][CH3:4]>>NOC([CH3:1])=[O:2].[CH2:3]=[CH2:4]
broken O2–C3, C4–H5; formed C1–H5
ΔE -9.4 kcal/mol   activation energy 40.5 kcal/mol

C=[C:1]([O:2]N)[O:3][CH2:4]C>>C=[C:1]=[O:3].C[CH2:4][O:2]N
broken C1–O2, O3–C4; formed O2–C4
ΔE 10.9 kcal/mol   activation energy 67.5 kcal/mol

C=C(ON)[O:1][CH2:2][CH3:3]>>C=C(ON)[OH:1].[CH2:2]=[CH2:3]
broken O1–C2, C3–H4; formed O1–H4
ΔE 16.8 kcal/mol   activation energy 71.3 kcal/mol

---

C[C@@H](F)[C@@:1]1([NH2:2])C[C@@H:3]1C#[N:4]>>CC(F)[C:1](C[CH:3]=C=[NH:4])=[NH:2]
broken C1–C3, N2–H5; formed N4–H5
ΔE 15.9 kcal/mol   activation energy 41.8 kcal/mol

C[C@@H](F)[C@@:1]1([NH2:2])C[C@@H:3]1C#N>>CC(F)[C:1](C[CH2:3]C#N)=[NH:2]
broken C1–C3, N2–H4; formed C3–H4
ΔE -10.9 kcal/mol   activation energy 46.4 kcal/mol

C[C@@H](F)[C@:1]1([NH2:2])[C@@H](C#N)[CH2:3]1>>C[C@@H](F)[C:1]([C@@H](C#N)[CH3:3])=[NH:2]
broken C1–C3, N2–H4; formed C3–H4
ΔE -8.8 kcal/mol   activation energy 66.5 kcal/mol

---

O=[N+:3]([O:2][CH2:1]Cc1ccc(F)cc1)[O-:4]>>Fc1ccc(C[CH:1]=[O:2])cc1.O=[N:3][OH:4]
broken C1–H5, O2–N3; formed O4–H5
ΔE -17.6 kcal/mol   activation energy 45.8 kcal/mol

O=[N+]([O:3][CH2:2][CH2:1]c1ccc(F)cc1)[O-:4]>>Fc1ccc([CH:1]=[CH2:2])cc1.[O-][N+](=[O:3])[OH:4]
broken C1–H5, C2–O3; formed O4–H5
ΔE 15.2 kcal/mol   activation energy 48.5 kcal/mol